[3,3] sigmatropic shift, calculated (electronic energies, gas phase; closed-shell steps only; from a machine-learned potential, ±3 kJ/mol)

(barrier, reaction energy; kJ/mol)
C=C=NC(C=C)OC → CO/C=C/CCC#N: 76, -138
C=CC1(Cl)C=C=CCC1 → C#CC1CC=C(Cl)CC1: 122, -128
C=COC1(O)ON=C1O → O=CCN1OC(O)=C1O: 198, 53
C=CCC(CF)C(=O)OC → C=CCO/C(=C/CF)OC: 247, 154
CCC(=O)C(=O)N(O)C=S → CCC(=C=O)OS/C=N/O: 235, 202
C=CC(C)CC(=O)/C=C/C → C=C(/C=C/C)OC/C=C/C: 195, 73